Isomers by computed energy, kcal/mol (gas phase, no zero-point energy; best shapes found; ±0.7 kcal/mol)

CC(C)COC(=O)C#CCl < CC(C=O)CC(O)=C=CCl < C[C@@H]1CO[C@](O)(C#CCl)C1 < CC(CO)CC(=O)C#CCl
0.0, 0.3, 6.1, 9.2